Easiest reactions found, calculated (electronic energies, gas phase; reactants and products apart; closed-shell steps only)

CCOSC#N.N=C1C=CC1O
* CCOSC(=N)C1C=C(O)C1=N, activation energy 33.5 ± 0.9 kcal/mol   ΔE -27.5 ± 0.8 kcal/mol
* CCOSC1=N[C@H]2C=C(N1)[C@@H]2O, activation energy 40.1 ± 0.8 kcal/mol   ΔE 25.7 ± 0.8 kcal/mol
* CCOSC(=N)OC1C=CC1=N, activation energy 48.2 ± 0.9 kcal/mol   ΔE -15.8 ± 0.8 kcal/mol

C=CC12[CH-][S+]1O2
* C=CC(=O)C=S, activation energy 24.6 ± 2.0 kcal/mol   ΔE -23.2 ± 0.4 kcal/mol
* C=C=C(O)C=S, activation energy 76.8 ± 2.2 kcal/mol   ΔE -8.4 ± 0.4 kcal/mol

C=C(C(C)=N)[SiH](C)O
* CC1=C([SiH](C)O)CN1, activation energy 50.5 ± 0.6 kcal/mol   ΔE 19.5 ± 0.6 kcal/mol
* C[Si@H](O)[C@]1(C)CC1=N, activation energy 81.1 ± 2.1 kcal/mol   ΔE 24.4 ± 0.6 kcal/mol
* C.C=C(C#N)[SiH](C)O, activation energy 101.3 ± 0.6 kcal/mol   ΔE 8.5 ± 0.6 kcal/mol
* C=C[SiH](C)O.CC#N, activation energy 104.6 ± 2.1 kcal/mol   ΔE 13.0 ± 0.6 kcal/mol

BrCC1=NC1
* C=C1CN1Br, activation energy 56.7 ± 2.2 kcal/mol   ΔE 22.8 ± 0.4 kcal/mol
* N#CCCBr, activation energy 58.8 ± 2.0 kcal/mol   ΔE -41.8 ± 0.3 kcal/mol
* Br.C=C1C=N1, activation energy 60.4 ± 2.0 kcal/mol   ΔE 29.2 ± 0.4 kcal/mol
* BrC12CN1C2, activation energy 63.2 ± 2.0 kcal/mol   ΔE 11.2 ± 0.3 kcal/mol
* [C-]#[N+]CCBr, activation energy 63.5 ± 0.4 kcal/mol   ΔE -19.2 ± 0.4 kcal/mol
* N=C1CC1Br, activation energy 75.0 ± 2.0 kcal/mol   ΔE -0.5 ± 0.3 kcal/mol